Calculated relative energies of isomers, kcal/mol (gas phase, no zero-point energy; best shapes found; ±0.4 kcal/mol)

isomer,energy
N=N/C(F)=N\S,0.0
N=NC1(F)NS1,8.6
N=N/C(F)=[NH+]\[S-],11.5